Computed barriers and reaction energies (gas phase, no zero-point energy; products apart)

CN1CC[C@@H](F)[S:3][C@H:2]1[CH3:1] → CN(CCC(F)[SH:3])[CH:2]=[CH2:1] (rearrangement): broken C1-H4, C2-S3; formed S3-H4; barrier 43.4 ± 0.7 kcal/mol; ΔE 16.3 ± 0.6 kcal/mol

CN1CC[C@@H:3](F)[S:2][C@H:1]1C → CN(CC[C:3](F)=[S:2])[CH2:1]C (rearrangement): broken C1-S2, C3-H4; formed C1-H4; barrier 48.6 ± 0.6 kcal/mol; ΔE 13.5 ± 0.6 kcal/mol

C[C@@H]1S[C@H:1]([F:2])[CH2:3]CN1C → CC1S[CH:1]=[CH:3]CN1C.[FH:2] (loss of hydrogen fluoride): broken C1-F2, C3-H4; formed F2-H4; barrier 59.7 ± 0.6 kcal/mol; ΔE 9.9 ± 0.6 kcal/mol

C[C@H]1N(C)C[CH2:3][C@@H:2](F)[S:1]1 → CC(N(C)C/[CH:3]=[CH:2]\F)[SH:1] (rearrangement): broken S1-C2, C3-H4; formed S1-H4; barrier 78.0 ± 2.1 kcal/mol; ΔE 20.4 ± 0.6 kcal/mol

ClC(=[CH2:1])[C@@H:2]1CC[C@@H:3]1[CH3:4] → Cl/C([CH3:1])=[CH:2]\CC[CH:3]=[CH2:4] (rearrangement): broken C2-C3, C4-H5; formed C1-H5; barrier 47.4 ± 0.6 kcal/mol; ΔE -3.3 ± 0.6 kcal/mol

C[C@@H]1CC[C@@H]1[C:2](=[CH2:1])[Cl:3] → C[C@@H]1CC[C@@H]1[C:2]#[CH:1].[ClH:3] (loss of hydrogen chloride): broken C1-H4, C2-Cl3; formed Cl3-H4; barrier 68.6 ± 0.6 kcal/mol; ΔE 31.6 ± 0.6 kcal/mol

C=[C:1]([Cl:2])[C@H:3]1CC[C@H]1C → C=[C:1]=[C:3]1CCC1C.[ClH:2] (loss of hydrogen chloride): broken C1-Cl2, C3-H4; formed Cl2-H4; barrier 70.0 ± 0.6 kcal/mol; ΔE 31.1 ± 0.6 kcal/mol

C=[C:1]([Cl:2])[C@@H:3]1[C@H](C)C[CH2:4]1 → C=[C:1]1[C@H:3]([Cl:2])[C@H](C)C[CH2:4]1 (rearrangement): broken C1-Cl2, C3-C4; formed C1-C4, Cl2-C3; barrier 73.6 ± 0.6 kcal/mol; ΔE -19.7 ± 0.6 kcal/mol